Ring closure (ring of 6): 8 computed examples (electronic energies, gas phase; closed-shell steps only; machine-learned potential)

reaction energy, barrier in kcal/mol
C=CC(=S)/C(F)=C(/C)N>>CC1=C(F)C([S-])=CC[NH2+]1  35.9 ± 0.6  42.9 ± 0.6
C=CC1=C(O)N=C/C(=N\C)C1>>C/N=C1/CC2=CCC1N=C2O  35.4 ± 0.8  58.5 ± 0.8
C=C/C(N)=C(\Cl)C(C)=C=O>>CC1=C(Cl)C(N)=CCC1=O  -30.3 ± 0.7  47.2 ± 2.1
Cc1ccc(C)c(N=O)n1>>CC1=CC2ON=C1N=C2C  70.6 ± 2.1  75.7 ± 2.2
C=CC=C=C=NCC>>CCN1C#CC=CC1  32.2 ± 0.6  60.2 ± 0.6
C#C/C(=C/C=C\C)C(=O)Cl>>C#CC1=C(Cl)OC(C)C=C1  3.6 ± 0.7  27.3 ± 0.7
C#CC(=S)C(C)(C=N)CF>>CC1(CF)C=[NH+]C=C=C1[S-]  19.0 ± 0.7  28.1 ± 0.7
C=C/C(C)=N\C(=O)C(=O)O>>CC1=CCOC(C(=O)O)=N1  -2.0 ± 0.7  25.4 ± 0.7